[R]CC=N with formonitrile oxide ([3+2] cycloaddition): computed barriers for 8 substituents R (gas phase, electronic energies; relative to separate molecules; lowest routes found)

R = 4-pyridyl: C#[N+][O-].N=CCc1ccncc1 → C1=NOC(Cc2ccncc2)N1

barrier, reaction energy (kJ/mol)
- 4-pyridyl  40 ± 4  -179 ± 4
- methoxy  43 ± 2  -176 ± 2
- H  49 ± 2  -174 ± 2
- aminomethyl  50 ± 2  -170 ± 2
- 4-methylphenyl  51 ± 4  -182 ± 4
- hydroxy  52 ± 2  -174 ± 2
- 2-furyl  57 ± 3  -182 ± 3
- hydroxymethyl  65 ± 2  -168 ± 2